Loss of ethylene, calculated barrier and reaction energy (gas phase, electronic energies; products apart; closed-shell steps only; ±3 kJ/mol)

barrier, reaction energy in kJ/mol
- C[N+](C)([O-])CC[Si](C)(C)C → C=C.CN(C)O[Si](C)(C)C: 100, -64
- CC(=O)CC[N+](C)(C)[O-] → C=C.CC(=O)ON(C)C: 155, 11
- C=C(C)C(=O)SCC → C=C.C=C(C)C(O)=S: 232, 122
- C=C(F)C(CC)C(=C)CN → C=C.C=C(F)/C=C(\C)CN: 244, 94
- CCN(SC)C(C)=N → C=C.CS/N=C(\C)N: 247, 79
- C=CC(C)(CC)P(C)OC → C/C=C(\C)P(C)OC.C=C: 253, 92
- C=C(S)C(Cl)(CC)CC → C=C.CC/C(Cl)=C(/C)S: 262, 103
- C=C(C(=O)NCC)C(C)O → C=C.C=C(C(=N)O)C(C)O: 276, 151
- C=C(C)CC[N+](C)(C)[O-] → C=C.C=C(C)ON(C)C: 282, 45
- CCOC1(C)OC/C1=N\C → C/N=C1\COC1(C)O.C=C: 284, 67
- CC/C(C#N)=N/CC(C)O → C=C.CC(O)CN=C=C=N: 342, 309
- C[N+](C)([O-])CCC(F)(F)F → C=C.CN(C)OC(F)(F)F: 363, 39